Isomers, calculated energies in eV (gas phase, electronic energies; best shapes found)

C=C1N[SiH2]C(C)(CP)[SiH2]1 < C=C(N[SiH3])[SiH2]/C(C)=C/P < C/C(=N/[SiH3])[SiH2]/C(C)=C/P < C/C(=C\[PH-])[SiH2]/C(C)=[NH+]/[SiH3]
0.00, 0.91 ± 0.03, 1.15 ± 0.03, 2.19 ± 0.03

---

C=NO/C(Br)=N\N=C\C < C[C@H]1N=N[C@@]2(Br)CN1O2 < CC1N=[N+]=C(Br)CN1[O-]
0.00, 0.37 ± 0.03, 0.90 ± 0.09

---

N#CCCOCO < N=C=CCOCO < N=C1CC1OCO
0.00, 1.18 ± 0.02, 1.80 ± 0.02

---

C[C@H]1CC[C@H](PN)N1 < C/C=N\C(CC)PN < C=CCCC(N)PN < C[C@H]1CC[C@H]([P-]N)[NH2+]1
0.00, 0.55 ± 0.02, 0.67 ± 0.02, 1.68 ± 0.02